Calculated reactions, lowest barriers found (gas phase, electronic energies; reactants and products apart; closed-shell steps only)

**C=C=C(Br)CC.FC1=CCCO1**

| product | reaction energy (kcal/mol) | barrier (kcal/mol) | kind |
|---|---|---|---|
| C=C(/C(Br)=C/C)[C@H]1CCO[C@@H]1F | -44.4 ± 0.8 | 30.3 ± 0.8 | addition |

* * *

**C=C1PC(=C)S1.CSC#CCF**

| product | reaction energy (kcal/mol) | barrier (kcal/mol) | kind |
|---|---|---|---|
| C=C1PC(C)(C(=C=CF)SC)S1 | -26.9 ± 0.8 | 38.2 ± 0.8 | addition |

* * *

**NC1(O)OCNO1**

| product | reaction energy (kcal/mol) | barrier (kcal/mol) | kind |
|---|---|---|---|
| NC(=O)ONCO | -13.0 ± 0.5 | 30.2 ± 0.5 |  |
| C=[NH+][O-].NC(=O)O | 3.3 ± 0.5 | 31.9 ± 0.5 | retro-[3+2] cycloaddition |
| N.O=C1OCNO1 | 0.9 ± 0.5 | 40.7 ± 0.5 | loss of ammonia |
| C=NOC(=O)O.N | 0.4 ± 0.5 | 45.1 ± 0.5 | loss of ammonia |
| N=C1OCNO1.O | 14.2 ± 0.5 | 50.3 ± 0.5 | loss of water |
| N=C(O)ONCO | 4.2 ± 0.5 | 55.1 ± 0.5 |  |

* * *

**C=C=C(Cl)/C(=C\F)OC**

| product | reaction energy (kcal/mol) | barrier (kcal/mol) | kind |
|---|---|---|---|
| C=C1C(Cl)=C(OC)C1F | -17.4 ± 0.6 | 35.4 ± 0.6 | ring closure (ring of 4) |
| C#C/C(Cl)=C(/CF)OC | -1.1 ± 0.6 | 73.5 ± 0.7 | [1,5] hydrogen shift |

* * *

**O=N/N=C1\CCOO1**

| product | reaction energy (kcal/mol) | barrier (kcal/mol) | kind |
|---|---|---|---|
| O=[N+]=NC(=O)CC[O-] | -2.6 ± 2.1 | 19.4 ± 2.1 | ring opening |
| C1CC2(N=NO2)OO1 | 3.8 ± 0.6 | 21.6 ± 0.6 | ring closure (ring of 4) |
| O/N=N\C1=CCOO1 | 9.4 ± 0.6 | 34.6 ± 0.6 | [1,5] hydrogen shift |

* * *

**C=NC(F)(CN)[SiH](CN)CN**

| product | reaction energy (kcal/mol) | barrier (kcal/mol) | kind |
|---|---|---|---|
| C=N/C(=C\N)[SiH](CN)CN.F | 4.2 ± 0.8 | 39.9 ± 0.8 | loss of hydrogen fluoride |
| C/N=C(\F)[SiH](CN)CN.C=N | 17.8 ± 0.8 | 46.1 ± 0.8 |  |
| C=NC(CN)=[Si](CN)CN.F | 35.1 ± 0.8 | 55.4 ± 0.8 | loss of hydrogen fluoride |
| C=N[C@](F)(CN)C[Si@@H](N)CN | -31.4 ± 0.8 | 55.8 ± 1.0 |  |
| [CH]NC(F)(CN)[SiH](CN)CN | 38.3 ± 0.8 | 86.6 ± 0.8 | [1,2] hydrogen shift |

* * *

**C/N=C1\C(F)=CC1(C)N=O**

| product | reaction energy (kcal/mol) | barrier (kcal/mol) | kind |
|---|---|---|---|
| C/N=C1\C(F)=CC(C)=[N+]1[O-] | -23.5 ± 0.7 | 25.6 ± 0.7 | [1,2] shift of a group |
| CN=C=C(F)/C=C(\C)N=O | 1.6 ± 0.7 | 36.0 ± 2.1 | ring opening |

* * *

**CC[C@](C)(F)[C@](C)(N)F**

| product | reaction energy (kcal/mol) | barrier (kcal/mol) | kind |
|---|---|---|---|
| CCC(C)(F)C(C)=N.F | 13.9 ± 0.6 | 41.9 ± 0.6 | loss of hydrogen fluoride |
| C=C(N)C(C)(F)CC.F | 17.7 ± 0.6 | 45.3 ± 0.7 | loss of hydrogen fluoride |
| C/C=C(\C)C(C)(N)F.F | 15.2 ± 0.6 | 61.6 ± 0.6 | loss of hydrogen fluoride |
| C=C(CC)C(C)(N)F.F | 16.6 ± 0.6 | 62.2 ± 0.6 | loss of hydrogen fluoride |
| C=C(F)C(C)(F)CC.N | 24.9 ± 0.6 | 79.3 ± 0.6 | loss of ammonia |
| C.CCC(C)(F)C(=N)F | 16.1 ± 0.6 | 97.5 ± 2.1 | loss of methane |
| CC(=N)F.CCC(C)F | 17.5 ± 0.6 | 107.3 ± 0.6 |  |

* * *

**OC1=CCC(O)ON1**

| product | reaction energy (kcal/mol) | barrier (kcal/mol) | kind |
|---|---|---|---|
| C=CC(=N)O.O=CO | -37.0 ± 0.6 | 21.9 ± 0.6 | retro-[4+2] cycloaddition |
| O=CCC/C(O)=[NH+]\[O-] | 9.4 ± 0.6 | 36.7 ± 0.6 |  |
| NOC(O)CC=C=O | 9.9 ± 0.6 | 40.9 ± 0.6 |  |
| O=C1CCC(O)ON1 | -18.9 ± 0.6 | 48.8 ± 0.6 | [1,3] hydrogen shift |

* * *

**C=C(S)CC(C)F**

| product | reaction energy (kcal/mol) | barrier (kcal/mol) | kind |
|---|---|---|---|
| CC(=S)CC(C)F | -4.6 ± 0.5 | 54.9 ± 0.5 | [1,3] hydrogen shift |
| C=C(S)/C=C/C.F | 11.7 ± 0.5 | 60.0 ± 0.5 | loss of hydrogen fluoride |
| C=C(S)/C=C\C.F | 14.5 ± 0.5 | 60.5 ± 0.5 | loss of hydrogen fluoride |
| C=CCC(=C)S.F | 17.0 ± 0.5 | 62.0 ± 0.5 | loss of hydrogen fluoride |
| C=C(C)S.C=CF | 27.5 ± 0.5 | 62.6 ± 0.5 |  |
| C[C@H]1C[C@@]1(S)CF | 9.8 ± 0.5 | 79.0 ± 0.5 |  |
| C=C=S.CC(C)F | 23.2 ± 0.5 | 79.4 ± 0.5 |  |

* * *

**CC1(P)CCO1.NCOC=O**

| product | reaction energy (kcal/mol) | barrier (kcal/mol) | kind |
|---|---|---|---|
| C=O.CC1(POCN)CCO1 | 10.9 ± 0.8 | 72.7 ± 0.8 |  |

* * *

**C/C=C/C=C(\O)Cl**

| product | reaction energy (kcal/mol) | barrier (kcal/mol) | kind |
|---|---|---|---|
| CC/C=C\C(=O)Cl | -13.9 ± 0.5 | 24.9 ± 0.5 | [1,5] hydrogen shift |
| C/C=C/C=C=O.Cl | 11.2 ± 0.5 | 50.6 ± 0.5 | loss of hydrogen chloride |